Isomers by computed energy, kJ/mol (electronic energies, gas phase; best shapes found; from a machine-learned potential)

| isomer | energy |
|---|---|
| C#CC=C=C(S)C=O | 0 |
| C#C/C=C1\OC=C1S | 39 ± 2 |
| SC1=COC=C2C=C12 | 79 ± 2 |
| C#CCC1=[O+]C=C1[S-] | 200 ± 9 |
| C#C/C=C1\[O+]=CC1[S-] | 225 ± 9 |

| isomer | energy |
|---|---|
| C[C@@]12CC[C@@](N=C=N)(C1)OC2 | 0 |
| CO[C@@]12C=C(C)[C@@H](C1)C(=N)N2 | 44 ± 3 |
| CO[C@@]12C=C[C@@](C)(C1)C(=N)N2 | 47 ± 3 |
| COC1(N=C=N)CC=C(C)C1 | 55 ± 3 |
| CO[C@@]12C[C@@H](C)[C@@H](C1)N2C#N | 100 ± 3 |

| isomer | energy |
|---|---|
| CNC1=CC=PCC1C | 0 |
| C/N=C1/[C@H](C)CP2C[C@@H]12 | 6 ± 3 |
| C/N=C1\C=CPCC1C | 19 ± 3 |
| C=NC1=CCPCC1C | 32 ± 3 |

| isomer | energy |
|---|---|
| S[C@@H]1O[C@@H]2CC[C@H]1C2 | 0 |
| S=COC1CCCC1 | 0 |
| S[C@@H]1O[C@@H]2CCC[C@H]12 | 42 ± 2 |
| O=CCCCCC=S | 51 ± 2 |